Lowest calculated barriers found (gas phase, no zero-point energy; products apart, ions in contact; closed-shell steps only; from a machine-learned potential)

Reactant: C[C@@H](F)[C@@](C)(O)CNO
Product: C[C@@H](F)[C@@](C)(O)C[NH2+][O-]
Reaction energy: 12.4 ± 0.6 kcal/mol
Barrier: 49.8 ± 0.6 kcal/mol

Reactant: C[C@@H](F)[C@@](C)(O)CNO
Product: C=CC(C)(O)CNO.F
Reaction energy: 18.8 ± 0.6 kcal/mol
Barrier: 57.8 ± 0.6 kcal/mol

Reactant: C[C@@H](F)[C@@](C)(O)CNO
Product: C[C@@H](F)[C@@](C)(O)C=N.O
Reaction energy: -24.5 ± 0.6 kcal/mol
Barrier: 61.9 ± 0.6 kcal/mol

Reactant: C[C@@H](F)[C@@](C)(O)CNO
Product: C=C(CNO)C(C)F.O
Reaction energy: 18.7 ± 0.6 kcal/mol
Barrier: 72.0 ± 0.6 kcal/mol

Reactant: C[C@@H](F)[C@@](C)(O)CNO
Product: C/C(=C/NO)C(C)F.O
Reaction energy: 17.5 ± 0.7 kcal/mol
Barrier: 76.3 ± 0.6 kcal/mol

Reactant: C[C@@H](F)[C@@](C)(O)CNO
Product: C/C(F)=C(\C)CNO.O
Reaction energy: 15.8 ± 0.7 kcal/mol
Barrier: 80.0 ± 0.6 kcal/mol

Reactant: C[C@@H](F)[C@@](C)(O)CNO
Product: C.CC(F)C(=O)CNO
Reaction energy: 12.4 ± 0.6 kcal/mol
Barrier: 88.5 ± 0.6 kcal/mol

Reactant: C[C@@H](F)[C@@](C)(O)CNO
Product: CC(=O)C(C)F.CNO
Reaction energy: 14.9 ± 0.6 kcal/mol
Barrier: 95.9 ± 0.6 kcal/mol

Reactant: CC(C)(/C=N/CCl)C(=N)N
Product: CC(C)=CNCCl.N=C=N
Reaction energy: 21.6 ± 0.7 kcal/mol
Barrier: 46.7 ± 0.7 kcal/mol

Reactant: CC(C)(/C=N/CCl)C(=N)N
Product: CC1(C)C(=N)NC1NCCl
Reaction energy: 3.5 ± 0.7 kcal/mol
Barrier: 49.6 ± 0.7 kcal/mol

Reactant: CC(C)(/C=N/CCl)C(=N)N
Product: CC1(C)C(/N=C/Cl)C1(N)N
Reaction energy: 19.3 ± 0.7 kcal/mol
Barrier: 59.5 ± 0.7 kcal/mol

Reactant: C[C@@H](Br)O[C@@H](N)Br
Product: CC(Br)OC=[NH2+].[Br-]
Reaction energy: 10.4 ± 0.5 kcal/mol
Barrier: 15.3 ± 0.5 kcal/mol

Reactant: C[C@@H](Br)O[C@@H](N)Br
Product: Br.C=COC(N)Br
Reaction energy: 25.1 ± 0.5 kcal/mol
Barrier: 44.9 ± 0.5 kcal/mol

Reactant: C[C@@H](Br)O[C@@H](N)Br
Product: CC(Br)Br.NC=O
Reaction energy: 0.6 ± 0.5 kcal/mol
Barrier: 50.5 ± 0.5 kcal/mol

Reactant: C[C@@H](Br)O[C@@H](N)Br
Product: NC(Br)OCCBr
Reaction energy: 7.3 ± 0.5 kcal/mol
Barrier: 72.0 ± 0.5 kcal/mol

Reactant: Cl[C@@]12C[C@@H]1O2
Product: C=CC(=O)Cl
Reaction energy: -70.6 ± 0.4 kcal/mol
Barrier: 14.6 ± 0.4 kcal/mol

Reactant: Cl[C@@]12C[C@@H]1O2
Product: C=C(Cl)C=O
Reaction energy: -60.0 ± 0.4 kcal/mol
Barrier: 19.8 ± 0.3 kcal/mol